Computed activation energies (gas phase, electronic energies; machine-learned potential, ±2 kJ/mol)

# CCC1=N[C@@H](N)[C@@H](SC)[SiH2]1
1. CCC1=N[C@@H]([NH3+])[C@@H](SC)[SiH-]1; barrier 192 kJ/mol
2. CCC(=N)[SiH2]C(C=N)SC; barrier 235 kJ/mol
3. CCC1=NC(N)(CSC)[SiH2]1; barrier 423 kJ/mol

# C=C[C@@H](C)[C@H](F)OC
1. C=C/C(C)=C\OC.F; barrier 229 kJ/mol
2. C[C@H]1[C@H](F)OC[C@@H]1C; barrier 389 kJ/mol
3. C.C=C=CC.O=CF; barrier 397 kJ/mol

# CC(O)(Br)COCCl
1. Br.CC(=O)COCCl; barrier 140 kJ/mol
2. Br.C=C(O)COCCl; barrier 149 kJ/mol
3. Br.C/C(O)=C/OCCl; barrier 183 kJ/mol
4. C=O.CC(O)(Br)CCl; barrier 322 kJ/mol
5. C=C(Br)COCCl.O; barrier 334 kJ/mol
6. C/C(Br)=C/OCCl.O; barrier 340 kJ/mol
7. C.O=C(Br)COCCl; barrier 379 kJ/mol
8. CC(=O)Br.COCCl; barrier 412 kJ/mol